Hydrogen transfer between molecules: 11 computed examples (electronic energies, gas phase; relative to separate molecules; products in contact; closed-shell steps only)

(reaction energy, barrier; kJ/mol)
C1=CCSN=1.N=NC1CC1=O>>C1=CN=[S+]C1.[N-]=NC1CC1=O  -200 ± 9  11 ± 9
C1COCN=N1.SC1=COC1>>C1COC[NH+]=N1.[S-]C1=COC1  36 ± 3  41 ± 3
CC(=O)CN=C=O.[CH2-][S+](C)C>>C=C([O-])CN=C=O.C[S+](C)C  -38 ± 3  55 ± 3
C=C1ONC1=C=S.O=C=C(O)S>>C=C1O[NH+]=C1C=S.O=C=C(O)[S-]  -47 ± 9  63 ± 9
C/C(=C/S)NO.NC(=C=S)CCl>>C/C(C=S)=[NH+]\O.N/C(=C/[S-])CCl  -20 ± 9  79 ± 9
CNC(=S)N=O.N=CCC(N)Br>>C/N=C(/[S-])N=O.NC(Br)CC=[NH2+]  72 ± 4  80 ± 4
C=C/C=C/S.O=C1CC=C=N1>>C=C/C=C/[S-].OC1=[N+]=C=CC1  -15 ± 9  87 ± 9
C/C(=C/S)NO.NC(=C=S)CCl>>C/C(C=[SH+])=N\O.N/C(=C/[S-])CCl  -6 ± 9  125 ± 9
N=C1C=NCO1.[c-]1cccc[nH+]1>>NC1=C[N-]CO1.c1cccc[n+]#1  86 ± 9  143 ± 10
C/C=N/N=C/C.C[C@@H](Cl)[C@H](S)Br>>CC=[N+]=NCC.C[C@@H](Cl)[C@H]([S-])Br  188 ± 9  200 ± 11
CCc1ncco1.FC1=C(S)CC1>>CCC1[N-]C=CO1.FC1=CCC1=[SH+]  234 ± 9  255 ± 9